Isomers, calculated energies in kcal/mol (gas phase, no zero-point energy; best shapes found; from a machine-learned potential, ±0.6 kcal/mol)

CCC1=NCSC1CF < CC/C(=C/CF)NC=S < C/C=C1/NCSC1CF < C=N/C(=C/C)C(S)CF < C/C=C(\C=C\F)NCS < C=C/C(=C/CF)NCS < C/C=C1/[NH2+]CS[C-]1CF
0.0, 9.3, 10.4, 25.7, 26.1, 27.1, 61.5

CC1CCN=C1CN < C=N/C(=C/N)C(C)C < C=NC(CN)=C(C)C < C=NC(CN)C(=C)C
0.0, 19.6, 22.4, 24.5